Computed reactions, easiest found (gas phase, no zero-point energy; products apart; closed-shell steps only; from a machine-learned potential)

Reactant: C#CC1=COC2(OC)[BH2-][NH+]12
Product: C=C=C(C=O)[N+]1=C(OC)[BH2-]1
Barrier: 3.17 ± 0.03 eV
Reaction energy: +0.15 ± 0.03 eV

Reactant: C#CC1=COC2(OC)[BH2-][NH+]12
Product: C#CC(C=O)[N+]1=C(OC)[BH2-]1
Barrier: 3.30 ± 0.03 eV
Reaction energy: +0.51 ± 0.03 eV


Reactant: C=C1OCCN=C1[SiH3]
Product: C=C1OCCNC1=[SiH2]
Barrier: 2.18 ± 0.03 eV
Reaction energy: +1.02 ± 0.03 eV

Reactant: C=C1OCCN=C1[SiH3]
Product: CC1=[O+]CCN=C1[SiH2-]
Barrier: 2.49 ± 0.02 eV
Reaction energy: +1.66 ± 0.09 eV

Reactant: C=C1OCCN=C1[SiH3]
Product: CC1=C([SiH3])N=CCO1
Barrier: 2.69 ± 0.02 eV
Reaction energy: -0.21 ± 0.02 eV

Reactant: C=C1OCCN=C1[SiH3]
Product: C=C/N=C(/[SiH3])C(C)=O
Barrier: 2.89 ± 0.02 eV
Reaction energy: +0.17 ± 0.02 eV

Reactant: C=C1OCCN=C1[SiH3]
Product: C=C=C([SiH3])N=C.C=O
Barrier: 2.99 ± 0.02 eV
Reaction energy: +2.12 ± 0.02 eV

Reactant: C=C1OCCN=C1[SiH3]
Product: C=C/N=C(/[SiH3])C(=C)O
Barrier: 3.28 ± 0.02 eV
Reaction energy: +0.54 ± 0.02 eV